Easiest reactions found, calculated (gas phase, no zero-point energy; reactants and products apart; closed-shell steps only)

# C=C/C=C\OC.CBr

| product | reaction energy (kcal/mol) | barrier (kcal/mol) |
|---|---|---|
| C/C=C\C(CBr)OC | -19.8 ± 0.6 | 56.7 ± 2.1 |
| C=C[C@@H](C)[C@H](Br)OC | -23.1 ± 0.6 | 57.5 ± 0.6 |
| COC/C=C\CCBr | -17.2 ± 0.6 | 63.4 ± 2.1 |
| CO/C=C\CCCBr | -21.3 ± 0.6 | 87.9 ± 0.6 |

---

# CBr.F

| product | reaction energy (kcal/mol) | barrier (kcal/mol) |
|---|---|---|
| Br.CF | 9.8 ± 0.2 | 61.9 ± 0.3 |
| FCBr.[H][H] | 26.9 ± 0.2 | 116.2 ± 0.2 |

---

# CC#CC(CO)N1C=NCN1

| product | reaction energy (kcal/mol) | barrier (kcal/mol) |
|---|---|---|
| CC#CC(CO)N1C=[NH+]C[N-]1 | 22.9 ± 0.8 | 64.0 ± 0.8 |
| CC#C/C(CO)=N\C=N/CN | -12.4 ± 0.8 | 66.6 ± 0.8 |
| CC1=CC(N2C=NCN2)CO1 | -25.2 ± 0.8 | 83.4 ± 0.8 |

---

# C=P.O=C(O)CCBr

| product | reaction energy (kcal/mol) | barrier (kcal/mol) |
|---|---|---|
| CPOC(=O)CCBr | -33.1 ± 0.6 | 13.1 ± 0.6 |
| O=C(CCBr)OCP | -13.5 ± 0.6 | 29.1 ± 0.6 |
| O=C(CCBr)CPO | -28.3 ± 0.6 | 38.4 ± 0.6 |
| O/C(=C/CBr)OCP | 12.9 ± 0.6 | 41.9 ± 0.6 |

---

# O=C(O)CCBr.[SiH4]

| product | reaction energy (kcal/mol) | barrier (kcal/mol) |
|---|---|---|
| OC(CCBr)O[SiH3] | -25.2 ± 0.5 | 42.5 ± 0.5 |
| O=CCCBr.O[SiH3] | -12.0 ± 0.5 | 49.9 ± 0.5 |

---

# BC.N#CCBr

| product | reaction energy (kcal/mol) | barrier (kcal/mol) |
|---|---|---|
| CBN=CCBr | -42.5 ± 0.4 | 4.9 ± 0.4 |
| CB/N=C\CBr | -42.5 ± 0.4 | 5.0 ± 0.4 |
| CBC(=N)CBr | -19.2 ± 0.4 | 22.3 ± 0.4 |
| BC(Br)C#N.C | -0.5 ± 0.4 | 30.8 ± 0.4 |
| CBBr.CC#N | -43.1 ± 0.4 | 48.5 ± 0.4 |

---

# C#[N+][O-].CC(=O)CBr

| product | reaction energy (kcal/mol) | barrier (kcal/mol) |
|---|---|---|
| CC1(CBr)OC=NO1 | -36.1 ± 0.6 | 13.6 ± 0.6 |
| C=C(CBr)O[N+](=C)[O-] | 22.4 ± 0.6 | 44.9 ± 0.6 |
| CC(=O)CO/N=C\Br | -23.1 ± 0.6 | 51.0 ± 0.7 |

---

# COC1OCCN1C

| product | reaction energy (kcal/mol) | barrier (kcal/mol) |
|---|---|---|
| CN(C)CCOC=O | -9.7 ± 0.6 | 66.3 ± 0.6 |
| COCCN(C)C=O | -10.1 ± 0.6 | 76.3 ± 0.6 |
| COC1O[CH-]C[NH+]1C | 73.7 ± 0.6 | 82.1 ± 0.6 |
| C=CN(C)C(O)OC | 4.2 ± 0.6 | 83.7 ± 0.6 |
| CCN(C)C(=O)OC | -28.5 ± 0.6 | 96.4 ± 2.1 |